Loss of ethylene, calculated (gas phase, electronic energies; products apart; closed-shell steps only; from a machine-learned potential)

reaction energy, barrier in kJ/mol
CCC(F)C(=S)C(=O)Cl | C=C.O=C(Cl)/C(S)=C/F | 103 ± 3 | 205 ± 3
CCCC(=O)CC | C=C.CCCC=O | 137 ± 1 | 362 ± 1
CCO/C=C(/NN)C(C)C | C=C.CC(C)C(C=O)NN | 48 ± 3 | 227 ± 3
C=C=C(CC)CC(F)NC | C=C.CC#CCC(F)NC | 100 ± 3 | 238 ± 3
C=C1OC(C)=CC1(C)CC | C=C.Cc1cc(C)c(C)o1 | 46 ± 2 | 218 ± 2
CCS/C(CC)=C1\OC1CCl | C=C.CCC(=S)[C@H]1O[C@@H]1CCl | 63 ± 3 | 203 ± 3